Loss of hydrogen fluoride, calculated reaction energy and barrier (gas phase, electronic energies; products apart; closed-shell steps only)

reaction energy, barrier in kcal/mol
COC(O)(F)C(=O)Br → COC(=O)C(=O)Br.F: 0.9 ± 0.6, 35.1 ± 0.6
C=C=C[C@](C)(F)[C@H](C)N → C=C=C=C(C)C(C)N.F: 21.9 ± 0.6, 63.6 ± 0.6
C=CONC(O)(F)C(=C)N → C=CO/N=C(/O)C(=C)N.F: 4.9 ± 0.7, 38.9 ± 0.7
CN(C)C(F)/C=C\O → CN(C)/C=C\C=O.F: 7.0 ± 0.6, 10.3 ± 0.6
CSC/C(C)=C(\F)CN → CSCC(C)=C=CN.F: 23.4 ± 0.6, 75.5 ± 0.7
CC(=O)C(F)(F)C(O)CCl → CC(=O)/C(F)=C(\O)CCl.F: 7.4 ± 0.7, 70.8 ± 0.7
C[C@H](C(=O)F)[C@@](C)(S)Br → C[C@@H]1C(=O)S[C@@]1(C)Br.F: 10.4 ± 0.6, 43.8 ± 0.6
CC1=C([C@H](C)[C@H](F)S)C1 → CC1=C(C(C)C=S)C1.F: 12.7 ± 0.6, 47.0 ± 0.6
C=C(Cl)[C@H]1C[C@@H]1F → C=C(Cl)C1C=C1.F: 35.6 ± 0.5, 79.5 ± 0.5
CC[C@H]1C[C@@H](C)[C@@]1(C)F → C=C1[C@@H](CC)C[C@H]1C.F: 19.2 ± 0.6, 59.6 ± 0.6
N#C/C=C1\CNC(F)ON1 → F.N#C/C=C1\CN=CON1: 10.2 ± 0.7, 40.4 ± 0.7
CCC1=CCC(F)OC1 → CCC1=CC=COC1.F: 16.1 ± 0.6, 52.0 ± 0.6
C/C=C(/C)C(F)(C=O)CC → C/C=C(/C)C(=C=O)CC.F: 9.4 ± 0.7, 76.0 ± 0.7
C/N=C(/N)C(C)(F)CO → C/N=C(N)\C(C)=C/O.F: 7.0 ± 0.6, 63.3 ± 0.6
CC(C)[C@]1(F)NC[C@H]1C → CC1=C(C(C)C)NC1.F: 23.7 ± 0.6, 84.3 ± 0.6
CNSC(=O)C(=O)F → F.O=C1CNSC1=O: 9.3 ± 0.6, 75.7 ± 0.6
CNC(F)=C=C=C=O → CN=C=C=C=C=O.F: 15.7 ± 2.1, 53.7 ± 2.1